Addition, calculated (gas phase, no zero-point energy; relative to separate molecules; closed-shell steps only)

(barrier; kJ/mol)
C=CC=C.CC(=O)C1CO1 → C/C=C\CCC(=O)C1CO1: 210 ± 9
C=CC=C.C=CCC1CO1 → C=C=CC[C@H](C)C[C@@H]1CO1: 195 ± 2
CC(C)/C=C/Br.Cl/C=C/C1CC1 → CC(C)[C@H](CBr)[C@@H]1C[C@H]1/C=C/Cl: 376 ± 4
c1ccncc1.c1coc(C2CO2)c1 → C1=CC(C2(c3ccco3)CO2)C=CN1: 329 ± 4
FC1N=CCO1.N=C/C(N)=C\Cl → N/C(=C/Cl)[C@H](N)N1C=CO[C@H]1F: 157 ± 4
C=COC.CC(C)C1CO1 → CO[C@H](C)C[C@@H](C)[C@@H]1CO1: 394 ± 2